Hydrogen transfer between molecules, calculated (electronic energies, gas phase; relative to separate molecules; products in contact)

(barrier, reaction energy; kJ/mol)
- CS.O=C=CCCF → C[S-].[O+]#CCCCF: 160 ± 9, 139 ± 9
- C=C1N=CN=N1.C[C@@H]1NN[C@H]1O → C=C1N=CN[N-]1.CC1=[NH+]NC1O: 153 ± 9, 67 ± 9
- NCPN.[O-]c1n[s+]oc1O → NCP=[NH2+].[O-]C1=C(O)OSN1: 137 ± 9, 128 ± 9
- CN1NC=C1Cl.FC1NC1=S → C[N+]1=C(Cl)CN1.FC1N=C1[S-]: 37 ± 3, -41 ± 3
- CS.O=C=CC[N+](=O)[O-] → C[S-].O=C=CC[N+](=O)O: 170 ± 9, 168 ± 9
- OC1NC=C1P.S=C1CC=C1S → OC1[NH+]=CC1=P.[S-]C1=C(S)CC1: 94 ± 9, 62 ± 9